Hydrogen shift: 15 computed examples (electronic energies, gas phase; closed-shell steps only; machine-learned potential)

barrier, reaction energy in kcal/mol
C[C+]1CCC(C=O)C1 → C[C@@H]1C[CH+][C@@H](C=O)C1: 34.6 ± 0.3, 17.5 ± 0.3
C[C+]1CC[C@@H]([C@@H]2CO2)C1 → C[C@H]1C[CH+][C@@H]([C@@H]2CO2)C1: 36.9 ± 0.4, 16.8 ± 0.4
C=C1CNC(=S)C1Cl → C=C1C[NH2+]C([S-])=C1Cl: 75.3 ± 0.6, 23.9 ± 0.6
C=NCc1ccccc1 → C=N/C=C1/C=CC=CC1: 97.5 ± 0.7, 23.9 ± 0.6
C[C+]1CCC(CC#N)C1 → C[C@@H]1C[CH+][C@@H](CC#N)C1: 39.4 ± 0.6, 23.4 ± 0.6
Nc1ccc(C2C=COC=C2)cc1 → N=C1C=CC(C2C=COC=C2)=CC1: 80.6 ± 0.9, 26.5 ± 0.9
C[C+]1CCC(C(C)(C)C)C1 → C[C@@H]1C[CH+][C@@H](C(C)(C)C)C1: 29.8 ± 0.4, 12.2 ± 0.4
C[C+]1CCC(F)C1 → C[C@@H]1C[CH+][C@H](F)C1: 37.7 ± 0.5, 28.1 ± 0.5
C[C+]1CCC(N)C1 → C[C@@H]1C[CH+][C@H](N)C1: 35.3 ± 0.5, 25.0 ± 0.5
CSC1CC[C+](C)C1 → C/[S+]=C1\CCC(C)C1: 22.0 ± 0.6, -22.0 ± 0.6
C[C+]1CCC(C#N)C1 → C[C@@H]1C[CH+][C@@H](C#N)C1: 36.0 ± 0.6, 27.4 ± 0.6
C[C+]1CCC(c2ccncc2)C1 → CC1CC[C+](c2ccncc2)C1: 24.6 ± 0.8, -6.8 ± 0.8
C[C+]1CCC(S)C1 → CC1CCC(=[SH+])C1: 23.6 ± 0.5, -17.0 ± 0.5
C[C+]1CCC(S(C)=O)C1 → CC1C[CH+]C(S(C)=O)C1: 38.9 ± 0.7, 6.4 ± 0.7
C=CCC1CC[C+](C)C1 → C=CC[C@@H]1[CH+]C[C@@H](C)C1: 31.9 ± 0.4, 12.3 ± 0.4